Isomers, calculated energies in kJ/mol (gas phase, no zero-point energy; best shapes found; machine-learned potential, ±3 kJ/mol)

isomer,energy
CC(=O)/C(CCl)=C(\C)F,0
C=C(F)/C(CCl)=C(/C)O,37
C=C(O)/C(CCl)=C(\C)F,50
CC1=C(CCl)C(C)(F)O1,72